Calculated barriers (gas phase, no zero-point energy; relative to separate molecules; closed-shell steps only; from a machine-learned potential)

reactant: CO[C:1](c1ccc[nH]1)=[O:2].[SiH4:3]
product: CO[CH:1](c1ccc[nH]1)[O:2][SiH3:3]
bonds: broken Si3–H4; formed C1–H4, O2–Si3
barrier: 172 ± 3 kJ/mol

reactant: COC(=O)[c:1]1cc[cH:2][nH]1.[SiH4:3]
product: COC(=O)[C:1]1([SiH3:3])C=C[CH2:2]N1
bonds: broken Si3–H4; formed C1–Si3, C2–H4
barrier: 188 ± 3 kJ/mol

reactant: COC(=O)[c:1]1cc[cH:2][nH]1.[SiH4:3]
product: COC(=O)[C@@H:1]1C=C[C@@H:2]([SiH3:3])N1
bonds: broken Si3–H4; formed C1–H4, C2–Si3
barrier: 192 ± 3 kJ/mol

reactant: COC(c1[nH]cc[cH:1]1)=[O:2].[SiH4:3]
product: CO/C(=C1\NC=C[CH2:1]1)[O:2][SiH3:3]
bonds: broken Si3–H4; formed C1–H4, O2–Si3
barrier: 214 ± 3 kJ/mol

reactant: COC(c1[nH]cc[cH:1]1)=[O:2].[SiH4:3]
product: CO/C(=C1\NC=C[CH:1]1[SiH3:3])[OH:2]
bonds: broken Si3–H4; formed C1–Si3, O2–H4
barrier: 246 ± 3 kJ/mol

reactant: COC(c1[nH]cc[cH:1]1)=[O:2].[SiH4:3]
product: CO/C(=C1/NC=C[CH2:1]1)[O:2][SiH3:3]
bonds: broken Si3–H4; formed C1–H4, O2–Si3
barrier: 287 ± 3 kJ/mol

---

reactant: N#CCCC(=[O:1])[S:2][CH2:3][CH2:4]F
product: F[CH:4]=[CH2:3].N#CCCC([OH:1])=[S:2]
bonds: broken S2–C3, C4–H5; formed O1–H5
barrier: 252 ± 3 kJ/mol

reactant: N#CCCC(=O)S[CH2:1][CH2:2][F:3]
product: N#CCCC(=O)S[CH:1]=[CH2:2].[FH:3]
bonds: broken C1–H4, C2–F3; formed F3–H4
barrier: 264 ± 3 kJ/mol

reactant: N#CC[CH2:1][C:2](=O)[S:3]CCF
product: FCC[SH:3].N#CC[CH:1]=[C:2]=O
bonds: broken C1–H4, C2–S3; formed S3–H4
barrier: 293 ± 3 kJ/mol

reactant: N#CC[CH2:1]C(SCCF)=[O:2]
product: N#CC/[CH:1]=C(/SCCF)[OH:2]
bonds: broken C1–H3; formed O2–H3
barrier: 310 ± 3 kJ/mol

reactant: N#CCCC(=O)[S:1][CH2:2][CH2:3]F
product: F[CH:3]=[CH2:2].N#CCCC(=O)[SH:1]
bonds: broken S1–C2, C3–H4; formed S1–H4
barrier: 338 ± 3 kJ/mol

---

reactant: FCc1ccc[nH:1]1.F[B:2](F)F
product: FCC1=CC=C[NH+:1]1[B-:2](F)(F)F
bonds: formed N1–B2
barrier: -11 ± 3 kJ/mol

reactant: FCc1ccc[nH:1]1.F[B:2](F)[F:3]
product: FCc1ccc[n:1]1[B:2](F)F.[FH:3]
bonds: broken N1–H4, B2–F3; formed N1–B2, H4–F3
barrier: 129 ± 3 kJ/mol

reactant: FC[c:2]1[nH]cc[cH:1]1.F[B:3](F)[F:4]
product: FC[C@:2]1([B:3](F)F)NC=C[C@H:1]1[F:4]
bonds: broken B3–F4; formed C1–F4, C2–B3
barrier: 198 ± 3 kJ/mol

---

reactant: O=CCC(=[O:1])[S:2][CH2:3]c1scc[cH:4]1
product: O=CCC([O:1][CH:4]1C=CSC1=[CH2:3])=[S:2]
bonds: broken S2–C3; formed O1–C4
barrier: 213 ± 4 kJ/mol

reactant: O=C[CH2:1]C(SC[c:3]1scc[cH:4]1)=[O:2]
product: O=C/[CH:1]=C1/SC[C:3]2(SC=C[CH2:4]2)[O:2]1
bonds: broken C1–H5; formed O2–C3, C4–H5
barrier: 223 ± 4 kJ/mol

reactant: O=C[CH2:1][C:2](=O)[S:3]Cc1cccs1
product: O=C[CH:1]=[C:2]=O.c1csc(C[SH:3])c1
bonds: broken C1–H4, C2–S3; formed S3–H4
barrier: 241 ± 4 kJ/mol

reactant: O=C(SCc1cccs1)[CH2:1]C=[O:2]
product: O=C(SCc1cccs1)/[CH:1]=C/[OH:2]
bonds: broken C1–H3; formed O2–H3
barrier: 260 ± 4 kJ/mol

reactant: O=C[CH2:1]C(=O)SC[c:2]1cc[cH:3]s1
product: O=C[C@H:1]1C(=O)SC[C@H:2]2C=C[C@H:3]1S2
bonds: broken C1–H4; formed C1–C3, C2–H4
barrier: 374 ± 4 kJ/mol

---

reactant: CC1(C[NH2:1])C[C:2](N)=[CH:3]N1
product: C[C@@]12C[NH:1][C@@H:3](N1)[C@@H:2](N)C2
bonds: broken N1–H4; formed N1–C3, C2–H4
barrier: 261 ± 3 kJ/mol

reactant: C[C:1]1(CN)C[C:2](N)=C[NH:3]1
product: C[C@:1]1(CN)C[C@@:2]1(N)C=[NH:3]
bonds: broken C1–N3; formed C1–C2
barrier: 266 ± 9 kJ/mol

reactant: NC[C:2]1([CH3:1])CC(N)=C[NH:3]1
product: NC[C:2]1=[N:3]C=C(N)C1.[CH4:1]
bonds: broken C1–C2, N3–H4; formed C1–H4
barrier: 352 ± 9 kJ/mol

reactant: CC1(CN)NC=[C:2]([NH2:3])[CH2:1]1
product: CC(CN)(NC=[C:2]=[NH:3])[CH3:1]
bonds: broken C1–C2, N3–H4; formed C1–H4
barrier: 459 ± 3 kJ/mol

---

reactant: CS[C@@:3](Cl)([C@@H:2](N)C=[CH2:1])[CH3:4]
product: CS[C:3](Cl)=[CH2:4].N/[CH:2]=C/[CH3:1]
bonds: broken C2–C3, C4–H5; formed C1–H5
barrier: 234 ± 3 kJ/mol

reactant: C=[CH:1][C@@H]([C@](C)(Cl)SC)[NH2:2]
product: C=[C-:1][C@@H]([C@](C)(Cl)SC)[NH3+:2]
bonds: broken C1–H3; formed N2–H3
barrier: 300 ± 3 kJ/mol

reactant: C=C[C@H:1]([NH2:2])[C@:3](C)(Cl)SC
product: C=C[CH:1]=[NH:2].CS[CH:3](C)Cl
bonds: broken C1–C3, N2–H4; formed C3–H4
barrier: 316 ± 9 kJ/mol

reactant: CS[C@@](C)(Cl)[C@H]([CH:2]=[CH2:1])[NH2:3]
product: CS[C@@](C)(Cl)[C@@H]1[C@@H:2]([CH3:1])[NH:3]1
bonds: broken N3–H4; formed C1–H4, C2–N3
barrier: 321 ± 3 kJ/mol

---

reactant: [O+](=[CH2:3])[O-:4].c1ccc(O[c:2]2[nH]cc[cH:1]2)cc1
product: C1=C[C@@H:1]2[C@:2](Oc3ccccc3)(N1)[O:4]O[CH2:3]2
bonds: formed C1–C3, C2–O4
barrier: 1 ± 4 kJ/mol

reactant: [O+](=[CH2:3])[O-:4].c1c[nH]c(Oc2ccc[cH:1][cH:2]2)c1
product: C1=C[C@@H:1]2[C@H:2](C(Oc3ccc[nH]3)=C1)[CH2:3]O[O:4]2
bonds: formed C1–O4, C2–C3
barrier: 33 ± 4 kJ/mol

---

reactant: ClCS[C:2]1=[CH:3]NO1.NC(=O)CC[SH:1]
product: NC(=O)CC[S:1][C@@H:3]1NO[C@H:2]1SCCl
bonds: broken S1–H4; formed S1–C3, H4–C2
barrier: 161 ± 4 kJ/mol